Calculated relative energies of isomers, kcal/mol (gas phase, electronic energies; best shapes found)

C[SiH](N)F  0.0
NC[SiH2]F  41.8 ± 0.3
N[SiH2]CF  67.8 ± 0.3
[NH3+][SiH2][CH-]F  125.8 ± 0.3

Cl[C@@H]1C=C[C@H](Br)N1  0.0
Cl[C@H]1C=CN[C@H]1Br  4.3 ± 0.5
ClC1CC=[NH+][C-]1Br  33.4 ± 0.5

C=C=C=C/C=C(\O)N=O  0.0
C=C=C1CC1C(=O)N=O  16.4 ± 2.1
O=NC1=CCC#CCO1  25.2 ± 2.1

CCC[C@H]([C@H](C)N)[C@@H]1CS1  0.0
CCC/C(=C\CS)C(C)N  0.5 ± 0.7
CCC[C@]1(CCS)N[C@H]1C  9.7 ± 0.7

C=C1CCC[C@H](Cl)[C@@H]1O  0.0
C[C@@]12CCC[C@H](Cl)[C@@H]1O2  9.1 ± 0.6
C=C(C=O)CCCCCl  11.3 ± 0.6
C[C@]12C[C@H]1C[C@H](Cl)[C@@H]2O  12.6 ± 0.6
C/C(=C\O)CC/C=C/Cl  23.3 ± 0.6
C=C[C@H](Cl)[C@H](O)C(=C)C  24.0 ± 0.6

CC(=O)CC(C)C  0.0
C[C@@H]1CC[C@@H](C)O1  4.7 ± 0.3
C[C@H]1CO[C@H](C)C1  7.4 ± 0.3
C=C(C)CC(C)O  14.4 ± 0.3
C/C=C/C(C)CO  16.8 ± 0.3
C=CCC(C)CO  21.1 ± 0.3